Calculated reactions, lowest barriers found (electronic energies, gas phase; reactants and products apart; closed-shell steps only; machine-learned potential)

Start: OC/N=N\C1OP1O
→ [O-]/[P+](O)=C\N=N/CO: reaction energy -61 ± 2 kJ/mol, activation energy 44 ± 2 kJ/mol  (ring opening)
→ O=PO/C=N\NCO: reaction energy -142 ± 2 kJ/mol, activation energy 84 ± 2 kJ/mol
→ O=PC(O)/N=N\CO: reaction energy +55 ± 2 kJ/mol, activation energy 177 ± 2 kJ/mol
→ C=O.N=NC1OP1O: reaction energy +46 ± 2 kJ/mol, activation energy 185 ± 2 kJ/mol  (loss of formaldehyde)
→ O/C=N/N=C/OPO: reaction energy -129 ± 2 kJ/mol, activation energy 205 ± 2 kJ/mol

* * *

Start: C/N=N\C1=C[C@H](Cl)C[C@@]1(N)O
→ C=N/N=C1\C[C@H](Cl)C[C@@]1(N)O: reaction energy -68 ± 3 kJ/mol, activation energy 155 ± 3 kJ/mol  ([1,5] hydrogen shift)

* * *

Start: CC1(CN)C=NC1
→ C=N/C=C(/C)CN: reaction energy -31 ± 2 kJ/mol, activation energy 154 ± 2 kJ/mol  (ring opening)
→ C=N/C=C(\C)CN: reaction energy -30 ± 2 kJ/mol, activation energy 158 ± 2 kJ/mol  (ring opening)
→ C=N.CC1=CNC1: reaction energy +126 ± 2 kJ/mol, activation energy 210 ± 2 kJ/mol
→ C[C@@]12CN[C@@H]1NC2: reaction energy +41 ± 2 kJ/mol, activation energy 272 ± 2 kJ/mol
→ C=N.CC1C=NC1: reaction energy +98 ± 2 kJ/mol, activation energy 434 ± 2 kJ/mol

* * *

Start: CCOCN(O)CN=C(C)C
→ CCOC/N=C\N=C(C)C.O: reaction energy -119 ± 3 kJ/mol, activation energy 251 ± 3 kJ/mol  (loss of water)
→ CCO/C=N/CN=C(C)C.O: reaction energy -143 ± 3 kJ/mol, activation energy 268 ± 3 kJ/mol  (loss of water)
→ C.CCOCN1CN=C(C)O1: reaction energy -19 ± 3 kJ/mol, activation energy 381 ± 3 kJ/mol  (loss of methane)

* * *

Start: C=C(Br)N(C)C.[OH+]=C1[BH-]2CC21
→ CN(C)[C@](C)(Br)[C@@H]1CBC1=O: reaction energy -98 ± 3 kJ/mol, activation energy 89 ± 3 kJ/mol
→ CN(C)C(C)(Br)/[O+]=C1/[BH-]2CC21: reaction energy -92 ± 3 kJ/mol, activation energy 103 ± 3 kJ/mol  (addition)
→ C=C(Br)[N+](C)(C)[BH2-]CC=C=O: reaction energy -92 ± 3 kJ/mol, activation energy 249 ± 3 kJ/mol

* * *

Start: C/C=C(\S)C#N.S=C1SC1Cl
→ C/C=C(/C#N)SC(=S)C(S)Cl: reaction energy -101 ± 3 kJ/mol, activation energy 107 ± 3 kJ/mol
→ C[C@H](C(=[SH+])C#N)[C@H](Cl)C(=S)[S-]: reaction energy +10 ± 9 kJ/mol, activation energy 115 ± 9 kJ/mol
→ C/C=C(/C#N)SS[C]C(S)Cl: reaction energy +47 ± 3 kJ/mol, activation energy 133 ± 3 kJ/mol
→ C/C=C(\S)C(=N)SC1=C(Cl)S1: reaction energy +92 ± 3 kJ/mol, activation energy 206 ± 3 kJ/mol  (addition)

* * *

Start: CPC1CON1.O=C1OC1CF
→ CP(O[C@H]1O[C@@H]1CF)[C@H]1CON1: reaction energy -103 ± 4 kJ/mol, activation energy 218 ± 4 kJ/mol  (addition)

* * *

Start: CP(C)C=O.O[C@H]1[C@H]2C[C@@]12Br
→ CP(C)[C@H](O)O[C@H]1[C@H]2C[C@@]12Br: reaction energy -43 ± 3 kJ/mol, activation energy 147 ± 3 kJ/mol  (addition)

* * *

Start: C=C(C)OCN(C)C
→ CC(=O)CCN(C)C: reaction energy -60 ± 2 kJ/mol, activation energy 186 ± 2 kJ/mol  ([1,3] shift of a group)
→ C#CC.CN(C)CO: reaction energy +142 ± 2 kJ/mol, activation energy 341 ± 2 kJ/mol
→ C=C=C.CN(C)CO: reaction energy +148 ± 2 kJ/mol, activation energy 364 ± 2 kJ/mol
→ CN(C)COC1CC1: reaction energy +65 ± 2 kJ/mol, activation energy 379 ± 9 kJ/mol

* * *

Start: O=C=C1SSCC2=C1[SiH2]CC2
→ O=CC1=C2[Si@H]3CC[C@@]23CSS1: reaction energy +138 ± 3 kJ/mol, activation energy 200 ± 9 kJ/mol
→ O=C=C(S)C1=C(C=S)CC[SiH2]1: reaction energy +87 ± 3 kJ/mol, activation energy 248 ± 3 kJ/mol
→ O=CC(=S)C1=C(C=S)CC[SiH2]1: reaction energy +74 ± 3 kJ/mol, activation energy 251 ± 3 kJ/mol
→ O=C1C2=C3[SiH2]CCC13CSS2: reaction energy +210 ± 3 kJ/mol, activation energy 256 ± 3 kJ/mol  (ring closure (ring of 4))
→ [O+]#C/C=C1\[SiH2]CC\C1=C\S[S-]: reaction energy +85 ± 3 kJ/mol, activation energy 267 ± 3 kJ/mol

* * *

Start: C=C1C[C@H](C)N[C@H]1N
→ C=C(C=N)CC(C)N: reaction energy +26 ± 2 kJ/mol, activation energy 235 ± 2 kJ/mol
→ C=C1C=NC(C)C1.N: reaction energy +25 ± 2 kJ/mol, activation energy 241 ± 2 kJ/mol  (loss of ammonia)
→ C=CNC(N)C(=C)C: reaction energy +59 ± 2 kJ/mol, activation energy 285 ± 3 kJ/mol
→ C=C(C)C(N)/N=C/C: reaction energy +36 ± 2 kJ/mol, activation energy 294 ± 2 kJ/mol
→ C[C@H]1C[C@]2(C)N[C@@H]2N1: reaction energy +32 ± 2 kJ/mol, activation energy 312 ± 2 kJ/mol
→ C[C@H]1C[C@]2(C)[C@H](N)N12: reaction energy +111 ± 2 kJ/mol, activation energy 373 ± 2 kJ/mol
→ C[C@@]12C[C@@H](C1)N[C@H]2N: reaction energy +46 ± 2 kJ/mol, activation energy 426 ± 2 kJ/mol

* * *

Start: ClC1(Br)C=CC1.SC1CCCP1
→ S[C@H]1CCCP1[C@@H]1CC[C@]1(Cl)Br: reaction energy -141 ± 4 kJ/mol, activation energy 178 ± 4 kJ/mol  (addition)
→ S[C@H]1CCCP1[C@@H]1CC[C@@]1(Cl)Br: reaction energy -142 ± 4 kJ/mol, activation energy 184 ± 4 kJ/mol  (addition)
→ Cl[C@]1(Br)CC[C@@H]1S[C@@H]1CCCP1: reaction energy -124 ± 4 kJ/mol, activation energy 186 ± 4 kJ/mol  (addition)
→ Cl[C@@]1(Br)C[C@@H](S[C@H]2CCCP2)C1: reaction energy -124 ± 4 kJ/mol, activation energy 188 ± 4 kJ/mol  (addition)